Lowest calculated barriers found (gas phase, no zero-point energy; products apart, ions in contact; machine-learned potential)

reaction, barrier, reaction energy (kJ/mol)
[OH2+]/N=C/CC1CC1>>C#[N+]CC1CC1.O,22 ± 2,-206 ± 2
[OH2+]/N=C/CC1CC1>>O/[NH+]=C/CC1CC1,145 ± 2,-110 ± 2
C/C(=N/[OH2+])c1ccc(F)cc1>>C/C(N=[OH+])=C1\C=CC(F)=CC1,68 ± 3,17 ± 3
C/C(=N/[OH2+])c1ccc(F)cc1>>C/C(=[NH+]/O)c1ccc(F)cc1,132 ± 3,-115 ± 3
C/C=N\C(C)(C)C(=O)CC>>C=CN1C(C)(C)C1(O)CC,190 ± 3,90 ± 3
C/C=N\C(C)(C)C(=O)CC>>C=C(C)C(=O)CC.CC=N,276 ± 3,62 ± 3
C/C=N\C(C)(C)C(=O)CC>>CC=C=O.CCN=C(C)C,314 ± 3,106 ± 3
C/C=N\C(C)(C)C(=O)CC>>C.C=C/N=C(/C)C(=O)CC,330 ± 3,79 ± 3
C/C=N\C(C)(C)C(=O)CC>>C/C=N\C(C)C.CC=C=O,361 ± 3,118 ± 3
COCC[OH+]C(C)=O>>C/C=[O+]/C.CC(=O)O,168 ± 1,-36 ± 1